Easiest reactions found, calculated (gas phase, electronic energies; reactants and products apart; closed-shell steps only)

Reactant: CCC(OC)C(=O)C#N
Product: C=O.CC/C=C(/O)C#N
Barrier: 56.1 ± 0.7 kcal/mol
Reaction energy: 14.8 ± 0.6 kcal/mol

Reactant: CCC(OC)C(=O)C#N
Product: C/C=C\OC.N=C=C=O
Barrier: 69.6 ± 0.7 kcal/mol
Reaction energy: 65.3 ± 0.7 kcal/mol

Reactant: CCC(OC)C(=O)C#N
Product: CC/C(OC)=C(\O)C#N
Barrier: 72.9 ± 0.6 kcal/mol
Reaction energy: 4.1 ± 0.6 kcal/mol

Reactant: CCC(OC)C(=O)C#N
Product: COC1CCC(=N)C1=O
Barrier: 102.2 ± 2.1 kcal/mol
Reaction energy: -5.1 ± 0.6 kcal/mol

---

Reactant: O[C@@H]1N[C@]1(S)C(F)(Cl)Cl
Product: NC(O)C(=S)C(F)(Cl)Cl
Barrier: 38.4 ± 0.6 kcal/mol
Reaction energy: -10.3 ± 0.6 kcal/mol

Reactant: O[C@@H]1N[C@]1(S)C(F)(Cl)Cl
Product: NC(S)(C=O)C(F)(Cl)Cl
Barrier: 46.8 ± 0.7 kcal/mol
Reaction energy: -18.0 ± 0.6 kcal/mol

Reactant: O[C@@H]1N[C@]1(S)C(F)(Cl)Cl
Product: FC(Cl)(Cl)C=S.N=CO
Barrier: 57.5 ± 0.7 kcal/mol
Reaction energy: 1.4 ± 0.6 kcal/mol

---

Reactant: C=C=C1OC1(C)CC
Product: C=C1C(=O)C1(C)CC
Barrier: 28.5 ± 2.0 kcal/mol
Reaction energy: -11.0 ± 0.3 kcal/mol

Reactant: C=C=C1OC1(C)CC
Product: C=C=C(O)/C(C)=C/C
Barrier: 50.0 ± 0.3 kcal/mol
Reaction energy: -20.9 ± 0.3 kcal/mol

Reactant: C=C=C1OC1(C)CC
Product: C=C=C(O)C(=C)CC
Barrier: 50.2 ± 0.3 kcal/mol
Reaction energy: -19.4 ± 0.3 kcal/mol

Reactant: C=C=C1OC1(C)CC
Product: CC#CO/C(C)=C\C
Barrier: 63.6 ± 0.3 kcal/mol
Reaction energy: -4.0 ± 0.3 kcal/mol

Reactant: C=C=C1OC1(C)CC
Product: C=C(CC)OC#CC
Barrier: 63.7 ± 0.3 kcal/mol
Reaction energy: -4.2 ± 0.4 kcal/mol

---

Reactant: C=C=C1C(CC)N1C
Product: C=C1/C(=N\C)C1CC
Barrier: 39.1 ± 2.1 kcal/mol
Reaction energy: -8.9 ± 0.6 kcal/mol

Reactant: C=C=C1C(CC)N1C
Product: C=C1/C(=C\CC)N1C
Barrier: 41.4 ± 2.1 kcal/mol
Reaction energy: -5.4 ± 0.6 kcal/mol

Reactant: C=C=C1C(CC)N1C
Product: C=C=CC(CC)N=C
Barrier: 53.0 ± 2.1 kcal/mol
Reaction energy: -21.7 ± 0.6 kcal/mol

Reactant: C=C=C1C(CC)N1C
Product: C=C=C/C(CC)=N/C
Barrier: 56.1 ± 0.6 kcal/mol
Reaction energy: -27.7 ± 0.6 kcal/mol

---

Reactant: N=c1[nH]cc(Br)s1
Product: Nc1ncc(Br)s1
Barrier: 45.4 ± 0.5 kcal/mol
Reaction energy: -9.2 ± 0.5 kcal/mol

Reactant: N=c1[nH]cc(Br)s1
Product: N#CN/C=C(\S)Br
Barrier: 52.2 ± 0.5 kcal/mol
Reaction energy: 18.7 ± 0.5 kcal/mol

Reactant: N=c1[nH]cc(Br)s1
Product: N=C=NCC(=S)Br
Barrier: 69.4 ± 0.5 kcal/mol
Reaction energy: 20.2 ± 0.5 kcal/mol

Reactant: N=c1[nH]cc(Br)s1
Product: N=C/N=C\C(=S)Br
Barrier: 78.5 ± 0.5 kcal/mol
Reaction energy: 28.4 ± 0.5 kcal/mol

---

Reactant: C#C/C(O)=C\C.CCO[SiH2]O
Product: C=C=C(O)[C@@H](C)[Si@@H](O)OCC
Barrier: 37.1 ± 0.8 kcal/mol
Reaction energy: -32.1 ± 0.8 kcal/mol

Reactant: C#C/C(O)=C\C.CCO[SiH2]O
Product: CCO[SiH](O)C=C=C(O)CC
Barrier: 41.6 ± 0.8 kcal/mol
Reaction energy: -34.2 ± 0.8 kcal/mol

Reactant: C#C/C(O)=C\C.CCO[SiH2]O
Product: C=C=C(O)[C@@H](C)[Si@H](O)OCC
Barrier: 41.7 ± 0.8 kcal/mol
Reaction energy: -31.3 ± 0.8 kcal/mol

Reactant: C#C/C(O)=C\C.CCO[SiH2]O
Product: C#CC(O)(CC)O[SiH2]OCC
Barrier: 47.7 ± 0.8 kcal/mol
Reaction energy: -13.7 ± 0.8 kcal/mol

Reactant: C#C/C(O)=C\C.CCO[SiH2]O
Product: CCO[SiH2]OC=C=C(O)CC
Barrier: 53.0 ± 0.8 kcal/mol
Reaction energy: -12.2 ± 0.8 kcal/mol

Reactant: C#C/C(O)=C\C.CCO[SiH2]O
Product: C/C=C(O)\C=C\O[SiH2]OCC
Barrier: 53.2 ± 0.8 kcal/mol
Reaction energy: -29.9 ± 0.8 kcal/mol

Reactant: C#C/C(O)=C\C.CCO[SiH2]O
Product: C#C[C@@H](O)[C@@H](C)O[SiH2]OCC
Barrier: 59.2 ± 0.8 kcal/mol
Reaction energy: -9.1 ± 0.8 kcal/mol

Reactant: C#C/C(O)=C\C.CCO[SiH2]O
Product: CCC(O)=C=CCCO[SiH2]O
Barrier: 72.0 ± 0.8 kcal/mol
Reaction energy: -22.2 ± 0.8 kcal/mol